[R]C(=O)C1CO1: calculated barriers for 16 substituents R (gas phase, electronic energies; closed-shell steps only; lowest routes found)

R = 2-thienyl: O=C(c1cccs1)C1CO1 → CC(=O)C(=O)c1cccs1

| R | barrier (kJ/mol) | reaction energy (kJ/mol) |
|---|---|---|
| 4-fluorophenyl | 238 ± 9 | -115 ± 4 |
| 4-chlorophenyl | 238 ± 9 | -114 ± 4 |
| phenyl | 239 ± 9 | -114 ± 2 |
| 2-thienyl | 239 ± 9 | -116 ± 3 |
| 4-(trifluoromethyl)phenyl | 241 ± 10 | -114 ± 4 |
| dimethylamino | 244 ± 9 | -115 ± 2 |
| 2-furyl | 245 ± 9 | -110 ± 2 |
| chloromethyl | 250 ± 9 | -110 ± 2 |
| propynyl | 261 ± 9 | -106 ± 1 |
| cyano | 262 ± 9 | -109 ± 2 |
| trifluoromethyl | 263 ± 9 | -104 ± 3 |
| methylthio | 265 ± 9 | -111 ± 2 |
| bromo | 265 ± 9 | -105 ± 2 |
| hydroxy | 267 ± 9 | -113 ± 1 |
| cyanomethyl | 268 ± 9 | -107 ± 2 |
| phenoxy | 275 ± 9 | -102 ± 2 |